Calculated reaction energies (gas phase, electronic energies; products apart; ±2 kJ/mol)

**CC(F)NC#CCl**

| product | reaction energy (kJ/mol) | kind |
|---|---|---|
| C/C=N\C#CCl.F | 53 | loss of hydrogen fluoride |
| C/C=N/C#CCl.F | 52 | loss of hydrogen fluoride |
| C=CNC#CCl.F | 74 | loss of hydrogen fluoride |
| C=CF.N=C=CCl | 52 |  |
| F[C@@H]1C[C@@H](Cl)[C]N1 | -35 |  |
| C=CF.NC#CCl | 115 |  |

**[BH3-]O/C(C)=[O+]\CC(F)F**

| product | reaction energy (kJ/mol) | kind |
|---|---|---|
| BOC(C)OCC(F)F | -94 | [1,3] hydrogen shift |
| BOC(C)=O.CC(F)F | -135 |  |
| C=C(F)F.[BH3-][OH+]C(C)=O | 130 |  |
| BOC(C)(F)OCCF | -109 |  |